Easiest calculated reactions found for C#CCCN=C=S, by partner (gas phase, electronic energies; relative to separate molecules; ±0.03 eV)

| partner | products | barrier (eV) | reaction energy (eV) |
|---|---|---|---|
| hydroxylamine | C#CCC/N=C(/S)NO | 1.39 | -0.07 |
| hydroxyborane | C=C(BO)CCN=C=S | 0.71 | -2.13 |
| methanethiol | C=C(CCN=C=S)SC | 2.19 | -1.73 |
| methanol | C=C(CCN=C=S)OC | 2.07 | -1.54 |
| acetic acid | C=C(CCN=C=S)OC(C)=O | 1.27 | -1.15 |
| ammonia | C#CCC/N=C(\N)S | 1.63 | -0.17 |
| boron trifluoride | F/C=C(/CCN=C=S)B(F)F | 1.61 | 0.13 |
| formic acid | C#CCCNC(=S)OC=O | 0.99 | -0.26 |
| pyrrole | C#CCCNC(=S)n1cccc1 | 2.07 | -0.72 |
| aniline | C#CCCN1C(=S)[C@H]2C=C[C@]1(N)C=C2 | 1.67 | 0.68 |
| formaldehyde oxide | C#CCC/N=C1\OOCS1 | -0.08 | -2.02 |
| furan | S=C=NCCC1=C[C@@H]2C=C[C@H]1O2 | 1.15 | -0.60 |